Calculated reactions, lowest barriers found (gas phase, electronic energies; reactants and products apart; from a machine-learned potential)

C=C=C[Si](C)(C)C.[CH2-][S+](C)C
→ [CH2-]/C(=C\[Si](C)(C)C)C[S+](C)C: Ea = 67 ± 3 kJ/mol, ΔE = -69 ± 3 kJ/mol  (addition)

---

C/C(O)=C(/[SiH2]CO)C(C)C
→ CC(=O)C([SiH2]CO)C(C)C: Ea = 221 ± 3 kJ/mol, ΔE = -43 ± 3 kJ/mol  ([1,3] hydrogen shift)
→ CC(C)[C@@H]1[SiH2]CO[C@]1(C)O: Ea = 257 ± 3 kJ/mol, ΔE = -51 ± 3 kJ/mol
→ C.CC(C)C(=C=O)[SiH2]CO: Ea = 369 ± 3 kJ/mol, ΔE = 35 ± 3 kJ/mol  (loss of methane)

---

C=C1CCC1O.N=NCCOO
→ C[C@@]1(N/N=C/COO)CC[C@@H]1O: Ea = 151 ± 4 kJ/mol, ΔE = -119 ± 4 kJ/mol  (addition)

---

CC(C)(C)/C=C/C=C\N
→ CC(C)(C)C/C=C\C=N: Ea = 136 ± 3 kJ/mol, ΔE = 3 ± 3 kJ/mol  ([1,5] hydrogen shift)

---

N/C=C/C=C/CCO
→ C=CC/C=C/N.C=O: Ea = 216 ± 2 kJ/mol, ΔE = 113 ± 2 kJ/mol  (loss of formaldehyde)
→ N=CC/C=C/CCO: Ea = 289 ± 2 kJ/mol, ΔE = 22 ± 2 kJ/mol  ([1,3] hydrogen shift)
→ C=C/C=C/C=C/N.O: Ea = 308 ± 2 kJ/mol, ΔE = 34 ± 2 kJ/mol  (loss of water)
→ NC/C=C\C=C/CO: Ea = 325 ± 2 kJ/mol, ΔE = 42 ± 2 kJ/mol  ([1,5] hydrogen shift)
→ C/C=C/C=C/N.C=O: Ea = 387 ± 2 kJ/mol, ΔE = 83 ± 2 kJ/mol  (loss of formaldehyde)
→ NC/C=C/[C@@H]1C[C@@H]1O: Ea = 423 ± 2 kJ/mol, ΔE = 73 ± 2 kJ/mol

---

O=C=C(Cl)C1(Br)CCO1
→ O=C(Br)/C(Cl)=C1\CCO1: Ea = 65 ± 3 kJ/mol, ΔE = -73 ± 3 kJ/mol  ([1,3] shift of a group)
→ O=C1OCCC(Br)=C1Cl: Ea = 121 ± 3 kJ/mol, ΔE = -174 ± 3 kJ/mol  ([1,3] shift of a group)
→ O=CC/C(Br)=C(/Cl)C=O: Ea = 213 ± 3 kJ/mol, ΔE = -84 ± 3 kJ/mol
→ O=C1CCOC(Br)=C1Cl: Ea = 224 ± 3 kJ/mol, ΔE = -126 ± 3 kJ/mol  ([1,3] shift of a group)
→ C=C.O=C=C(Cl)C(=O)Br: Ea = 240 ± 3 kJ/mol, ΔE = -8 ± 3 kJ/mol  (retro-[2+2] cycloaddition)
→ O=C=C(Cl)[C@@H]1OC[C@@H]1Br: Ea = 291 ± 3 kJ/mol, ΔE = 23 ± 3 kJ/mol
→ C=O.O=C1CC(Br)=C1Cl: Ea = 292 ± 3 kJ/mol, ΔE = 34 ± 3 kJ/mol  (loss of formaldehyde)

---

SC1=C(Cl)CC1.SC1=CCP1
→ S=C1CC[C@@]1(Cl)[C@]1(S)CCP1: Ea = 89 ± 3 kJ/mol, ΔE = -121 ± 3 kJ/mol  (addition)
→ SC1=PC[C@@H]1[C@@]1(Cl)CC[C@@H]1S: Ea = 89 ± 3 kJ/mol, ΔE = -140 ± 3 kJ/mol  (addition)
→ S=C1CC[C@@]1(Cl)[C@@H]1CP[C@H]1S: Ea = 97 ± 3 kJ/mol, ΔE = -129 ± 3 kJ/mol  (addition)
→ S=C1CC[C@@]1(Cl)[C@H]1CP[C@@H]1S: Ea = 99 ± 3 kJ/mol, ΔE = -124 ± 3 kJ/mol  (addition)
→ S=C1PC[C@@H]1[C@]1(Cl)CC[C@H]1S: Ea = 99 ± 3 kJ/mol, ΔE = -127 ± 3 kJ/mol  (addition)
→ SC1=CCP1[C@@]1(S)CC[C@@H]1Cl: Ea = 154 ± 3 kJ/mol, ΔE = -130 ± 3 kJ/mol  (addition)

---

N/C=C/C=C/N
→ N[C@@H]1C=C[C@H]1N: Ea = 151 ± 2 kJ/mol, ΔE = 72 ± 2 kJ/mol  (ring closure (ring of 4))
→ N[C]/C=C\CN: Ea = 239 ± 2 kJ/mol, ΔE = 158 ± 2 kJ/mol  ([1,4] hydrogen shift)
→ N=CC/C=C/N: Ea = 279 ± 2 kJ/mol, ΔE = 7 ± 2 kJ/mol  ([1,3] hydrogen shift)
→ N/C=C/[C-]=C/[NH3+]: Ea = 296 ± 2 kJ/mol, ΔE = 277 ± 2 kJ/mol  ([1,3] hydrogen shift)
→ N=C/C=C\CN: Ea = 299 ± 2 kJ/mol, ΔE = 22 ± 2 kJ/mol  ([1,5] hydrogen shift)